Calculated relative energies of isomers, kcal/mol (gas phase, electronic energies; best shapes found; ±0.7 kcal/mol)

NC1OCC(O)=C1C(=O)Cl < N=C/C(C(=O)CO)=C(/O)Cl < O=C(Cl)C1=C(O)CONC1 < O=C1CONC/C1=C(/O)Cl < OC1=CONC/C1=C(/O)Cl < C=C(O)/C(CN=O)=C(\O)Cl < [O-]/C(Cl)=C1/C[NH2+]OC=C1O
0, 11, 34, 41, 60, 72, 74

---

CC/C(S)=C\C(=O)O < CCC(=S)CC(=O)O < CCC(=S)C=C(O)O < OC1(O)CCC(=S)C1 < CCC1=CC(O)(O)S1
0, 1, 4, 7, 28

---

CC(=N)C1(C)OCCCS1 < C/C(N)=C(\C)SCCC=O < C=CCSC(C)(O)C(C)=N < C=C(SCCCO)C(C)=N < C/C(N)=C(\C)OCCC=S ≈ C=CCOC(C)(S)C(C)=N
0, 3, 12, 13, 22, 22

---

CCSC(=O)CO < O=C(CO)CCS < OCC1(O)CCS1 < O/C=C(/O)CCS < OCC1CCSO1 < OC1(CCS)CO1
0, 7, 13, 19, 21, 27